[1,2] shift of a group: 12 computed examples (electronic energies, gas phase; closed-shell steps only)

barrier, reaction energy in kcal/mol
- COCCN[O-] → COCCO[NH-]: 74.5 ± 0.4, 19.9 ± 0.4
- CC(C)CN[O-] → CC(C)CO[NH-]: 74.9 ± 0.6, 17.6 ± 0.4
- COC1([O-])C=CC(=O)C=C1[Si](C)(C)C → COC1C=C([O-])C=C([Si](C)(C)C)C1=O: 8.6 ± 1.0, 0.7 ± 1.0
- OC[C@@H](NO)[C@@H](O)P → OCC(C=[PH2]O)NO: 67.9 ± 0.6, 4.3 ± 0.6
- CC[C@@H](C)[C@@H]1CNNS1 → CCC(C)C1CNS1=N: 51.5 ± 2.1, 17.9 ± 0.7
- BrSC1CN1 → Br[S+]1[CH-]CN1: 44.5 ± 0.3, 23.2 ± 0.4
- C#CC/C([CH2+])=C\C(C)(C)C → C#CCC(=C)C(C)[C+](C)C: 5.3 ± 0.4, -6.6 ± 0.4
- CC[C@@H]1CC[C@H]1SC → CCC1[CH-][S+](C)CC1: 62.4 ± 2.1, 36.0 ± 0.6
- O=C(O)CCN[O-] → [NH-]OCCC(=O)O: 49.4 ± 2.1, 16.9 ± 0.5
- COc1ccc(CN[O-])cc1 → COc1ccc(CO[NH-])cc1: 74.7 ± 0.9, 16.6 ± 0.8
- CN[O-] → CO[NH-]: 74.7 ± 2.0, 16.4 ± 0.2
- CC(C)(C)CN[O-] → CC(C)(C)CO[NH-]: 73.4 ± 0.7, 16.4 ± 0.5